Computed reactions, easiest found (gas phase, no zero-point energy; reactants and products apart; closed-shell steps only)

From C=C(C)C=C=NC(=C)O
* C=C(O)/N=C1/C=C(C)C1, activation energy 138 ± 3 kJ/mol, energy change -16 ± 3 kJ/mol
* CC1=C[C]N=C(O)CC1, activation energy 159 ± 3 kJ/mol, energy change 66 ± 3 kJ/mol
* C=C(O)C/C(C)=C\C#N, activation energy 240 ± 3 kJ/mol, energy change -121 ± 3 kJ/mol


From C=CCC(CCCl)C(=O)O
* C[C@H]1C[C@H](CCCl)C(=O)O1, activation energy 235 ± 3 kJ/mol, energy change -48 ± 3 kJ/mol
* C=CCO/C(O)=C/CCCl, activation energy 244 ± 3 kJ/mol, energy change 164 ± 3 kJ/mol
* C=CCC(C=C)C(=O)O.Cl, activation energy 264 ± 3 kJ/mol, energy change 85 ± 3 kJ/mol
* O=C1OCCCC1CCCl, activation energy 278 ± 3 kJ/mol, energy change -13 ± 3 kJ/mol
* OC1(O)CC=CC1CCCl, activation energy 309 ± 3 kJ/mol, energy change 36 ± 3 kJ/mol
* CC1CC(CCCl)=C(O)O1, activation energy 311 ± 3 kJ/mol, energy change 53 ± 3 kJ/mol
* C=CCCCCCl.O=C=O, activation energy 316 ± 3 kJ/mol, energy change -16 ± 3 kJ/mol
* C=CCC(CCCl)=C(O)O, activation energy 332 ± 3 kJ/mol, energy change 101 ± 3 kJ/mol
* C=CCC(=C=O)CCCl.O, activation energy 354 ± 3 kJ/mol, energy change 165 ± 3 kJ/mol
* OC1(O)C=CCC1CCCl, activation energy 364 ± 3 kJ/mol, energy change 37 ± 3 kJ/mol


From CC1=CN(C)CSS1
* C/N=C/C(C)=S.C=S, activation energy 195 ± 3 kJ/mol, energy change 165 ± 2 kJ/mol
* C/C(S)=C/N(C)C=S, activation energy 222 ± 9 kJ/mol, energy change 32 ± 2 kJ/mol
* CC(=S)CN(C)C=S, activation energy 318 ± 2 kJ/mol, energy change 21 ± 3 kJ/mol
* CSC/N=C\C(C)=S, activation energy 369 ± 2 kJ/mol, energy change 86 ± 2 kJ/mol
* C=N/C=C(/C)SSC, activation energy 494 ± 2 kJ/mol, energy change 51 ± 2 kJ/mol


From CCOC(Cl)(CC)OCO
* C=O.CCOC(O)(Cl)CC, activation energy 210 ± 3 kJ/mol, energy change 66 ± 3 kJ/mol
* CCC(=O)Cl.CCOCO, activation energy 260 ± 3 kJ/mol, energy change 20 ± 3 kJ/mol
* C/C=C(/Cl)OCC.OCO, activation energy 298 ± 3 kJ/mol, energy change 103 ± 3 kJ/mol
* C/C=C(\Cl)OCC.OCO, activation energy 303 ± 3 kJ/mol, energy change 102 ± 3 kJ/mol
* C/C=C(/Cl)OCO.CCO, activation energy 314 ± 3 kJ/mol, energy change 121 ± 3 kJ/mol


From NC(Cc1ccncc1)C(=O)O
* N[C@]1(C(=O)O)C[C@@]12C=CN=CC2, activation energy 293 ± 9 kJ/mol, energy change 146 ± 4 kJ/mol
* NCCc1ccncc1.O=C=O, activation energy 319 ± 4 kJ/mol, energy change -19 ± 4 kJ/mol
* N[C@H]1C=C2C=CN=C[C@@H]2C1(O)O, activation energy 393 ± 4 kJ/mol, energy change 154 ± 4 kJ/mol
* O=C(O)[C@H]1CC2=CC=NC[C@H]2N1, activation energy 469 ± 4 kJ/mol, energy change 93 ± 4 kJ/mol


From N#COC1=C(Cl)S1
* O=C=NSC#CCl, activation energy 88 ± 9 kJ/mol, energy change -166 ± 2 kJ/mol
* O=C=NC(Cl)=C=S, activation energy 92 ± 9 kJ/mol, energy change -267 ± 2 kJ/mol


From O=C(OS)SC1=CCO1
* C=CC(=O)SC(=O)OS, activation energy 111 ± 3 kJ/mol, energy change -123 ± 3 kJ/mol
* O=C1OS/C(=C\CO)S1, activation energy 190 ± 3 kJ/mol, energy change -147 ± 3 kJ/mol


From C#CCC(CC(=O)O)C(=O)O
* C#CCC1CC(=O)OC1=O.O, activation energy 211 ± 2 kJ/mol, energy change 55 ± 2 kJ/mol
* C#CCC1C=C(O)OC1(O)O, activation energy 235 ± 2 kJ/mol, energy change 141 ± 2 kJ/mol
* C=C1CC(CC(=O)O)C(=O)O1, activation energy 288 ± 2 kJ/mol, energy change -101 ± 2 kJ/mol
* C#CCC(C)C(=O)O.O=C=O, activation energy 326 ± 2 kJ/mol, energy change -26 ± 2 kJ/mol
* C#CCC(CC(=O)O)=C(O)O, activation energy 333 ± 2 kJ/mol, energy change 86 ± 2 kJ/mol
* C#CCCCC(=O)O.O=C=O, activation energy 334 ± 2 kJ/mol, energy change -25 ± 2 kJ/mol


From CC[CH+]COc1ccccc1
* CCC1C[O+]1c1ccccc1, activation energy 33 ± 2 kJ/mol, energy change -44 ± 2 kJ/mol


From CCC(C)/C(C)=C/C(C)=N/C
* CC/C(C)=C(C)\C=C(\C)NC, activation energy 252 ± 3 kJ/mol, energy change 3 ± 3 kJ/mol


From C=C(N=N)ON.CNPN
* CN(CC(N=N)ON)PN, activation energy 175 ± 3 kJ/mol, energy change -73 ± 3 kJ/mol
* C/C(=N\NN(C)PN)ON, activation energy 227 ± 3 kJ/mol, energy change -52 ± 3 kJ/mol


From COc1ccc(C(C)C(=O)O)cc1
* CCc1ccc(OC)cc1.O=C=O, activation energy 316 ± 2 kJ/mol, energy change -18 ± 2 kJ/mol
* COc1ccc(C(C)=C=O)cc1.O, activation energy 347 ± 2 kJ/mol, energy change 148 ± 2 kJ/mol